Computed activation energies (gas phase, electronic energies; closed-shell steps only; ±2 kJ/mol)

From N[C@H]1[C@@H](F)C[C@H]1F
  F.N[C@H]1C=C[C@H]1F   Ea = 258 kJ/mol  (loss of hydrogen fluoride)
  N[C@]1(F)CC[C@H]1F   Ea = 312 kJ/mol